C/C=C/C(F)(F)F with 6 partners: lowest calculated barriers found (gas phase, no zero-point energy; reactants and products apart; ±0.03 eV)

- N,N-dimethylvinylamine → C=C[C@H]([C@H](C)N(C)C)C(F)(F)F (barrier 1.49 eV, reaction energy -0.69 eV)
- pyridine → C[C@H]1[C@@H]2C=C[C@@H](N=C2)[C@@H]1C(F)(F)F (barrier 1.31 eV, reaction energy -0.26 eV)
- phosphaethene → C=CC(PC)C(F)(F)F (barrier 0.89 eV, reaction energy -1.16 eV)
- methylenetrimethylphosphorane → CC(C=C(F)F)CP(C)(C)(C)F (barrier 0.71 eV, reaction energy -1.25 eV)
- hydrogen chloride → CC(Cl)C=C(F)F.F (barrier 1.61 eV, reaction energy 0.50 eV)
- dimethylborane → CCC(B(C)C)C(F)(F)F (barrier 0.19 eV, reaction energy -1.47 eV)